Calculated reactions, lowest barriers found (gas phase, no zero-point energy; reactants and products apart; closed-shell steps only; machine-learned potential)

{"reactant": "C=NCCC(=O)O", "reactions_kj_mol": [{"product": "O=C1CCNCO1", "barrier": 140, "reaction_energy": -14, "error": 2}, {"product": "OC1=CCNCO1", "barrier": 220, "reaction_energy": 59, "error": 2}, {"product": "C=NCOC(=C)O", "barrier": 225, "reaction_energy": 142, "error": 2, "type": "[3,3] sigmatropic shift"}, {"product": "C=NCC=C(O)O", "barrier": 318, "reaction_energy": 92, "error": 2, "type": "[1,3] hydrogen shift"}, {"product": "C=NCC.O=C=O", "barrier": 333, "reaction_energy": -18, "error": 2, "type": "loss of carbon dioxide"}]}

* * *

{"reactant": "C/C=N\\Cc1cccs1", "reactions_kj_mol": [{"product": "C/C=N\\[C@H]1[C@@H]2C=CS[C@@H]21", "barrier": 302, "reaction_energy": 94, "error": 3}, {"product": "C/C=N\\C=C=C/C=C\\S", "barrier": 392, "reaction_energy": 194, "error": 3}]}

* * *

{"reactant": "BC.C=NCCC#N", "reactions_kj_mol": [{"product": "C=NCCC=NBC", "barrier": 20, "reaction_energy": -160, "error": 2, "type": "addition"}]}

* * *

{"reactant": "CP(C)C1C=COC=C1", "reactions_kj_mol": [{"product": "C#C.CP(C)/C=C\\C=O", "barrier": 318, "reaction_energy": 200, "error": 3, "type": "retro-[4+2] cycloaddition"}, {"product": "CP(C)[C@H]1C=C[C@H]1C=O", "barrier": 377, "reaction_energy": 73, "error": 3, "type": "[1,3] shift of a group"}, {"product": "C=C/C(=C\\C=O)P(C)C", "barrier": 423, "reaction_energy": 28, "error": 3}]}

* * *

{"reactant": "C=NCc1ccc(OC)cc1.O", "reactions_kj_mol": [{"product": "COc1ccc(CNCO)cc1", "barrier": 189, "reaction_energy": -51, "error": 4, "type": "addition"}, {"product": "C=NCC1=CCC(O)(OC)C=C1", "barrier": 283, "reaction_energy": 64, "error": 4, "type": "addition"}, {"product": "C=NC[C@H]1C=CC(OC)=C[C@@H]1O", "barrier": 290, "reaction_energy": 76, "error": 4, "type": "addition"}, {"product": "C=NCC1(O)C=CC(OC)=CC1", "barrier": 303, "reaction_energy": 71, "error": 4, "type": "addition"}]}

* * *

{"reactant": "S=NSC1=NCCOC1", "reactions_kj_mol": [{"product": "[SH+]=NSC1=COCC[N-]1", "barrier": 179, "reaction_energy": 118, "error": 9, "type": "[1,5] hydrogen shift"}, {"product": "C1COC2SNSC2=N1", "barrier": 190, "reaction_energy": -73, "error": 9}, {"product": "C1=C2SNSN2CCO1", "barrier": 211, "reaction_energy": -26, "error": 9}, {"product": "SN1SC12COCC=N2", "barrier": 219, "reaction_energy": 20, "error": 9}, {"product": "C=C/N=C(\\CO)SN=S", "barrier": 316, "reaction_energy": 44, "error": 9}]}